Addition: 15 computed examples (electronic energies, gas phase; relative to separate molecules; closed-shell steps only; ±0.8 kcal/mol)

reaction energy, barrier in kcal/mol
CC(O)/C=C/N.COC(O)CBr → CO[C@H](CBr)O[C@H](N)C[C@H](C)O: -16.4, 35.9
C=CC(Cl)N=C.CC1=C(S)C1C → C=N[C@H](Cl)CC[C@@]1(C)C(=S)[C@@H]1C: -40.1, 26.1
C#CC(=C)CS.NC1=C(F)CN1 → C#C[C@H](CS)C[C@]1(F)CNC1=N: -42.6, 18.4
C=C1C2=C1C2=O.C[Si](C)(C)CO → CC1(OC[Si](C)(C)C)C2=C1C2=O: -27.0, 47.4
C1=CNPC1.CCC(=N)SN → N=C(CCC1CNPC1)SN: -19.6, 96.3
C=C/C=C/SN.CC(C)=C(S)Cl → C=C[C@H](CSN)[C@](S)(Cl)C(=C)C: -12.1, 41.2
CC1=C(Br)C1C.O=N[C@H]1O[C@@H]1Cl → CC1=C(C)C1(Br)ON[C@H]1O[C@@H]1Cl: -34.2, 19.7
C#CSC#CF.CNCC(=S)Cl → C#CS/C=C(\F)S/C(Cl)=C/NC: -59.3, 21.3
C/C(O)=C\N.OB1CC=CO1 → C[C@](O)(C=N)[C@@H]1CCB(O)O1: -26.7, 36.0
C#CCONC.CN1N=C(C(=O)F)S1 → CNOC=C=COC(F)C1=NN(C)S1: 3.2, 46.5
Cc1ccc[nH]1.OC/C=C1/BN1 → CC1=CC[C@H]([C@H](CO)C2=NB2)N1: -12.0, 35.1
CC(C)(N)SF.NC=C=C1CC1 → CC(C)(NC(N)C=C1CC1)SF: -26.4, 41.5
C1=CCCC1.OC1(Br)CC=N1 → O[C@]1(Br)C[C@H]([C@H]2C=CCC2)N1: -28.3, 32.6
C=CC(=C)OCl.O=NC1(O)CO1 → C/C(=C\C[C@H]1O[C@@]1(O)N=O)OCl: -25.5, 54.1
N=CC1(S)CC1.S=CCl → N=CC1(SC(S)Cl)CC1: -19.5, 29.4